Lowest calculated barriers found (gas phase, electronic energies; ±0.3 kcal/mol)

Reactant: C=C=CC(C=C)OC
Product: C=C1C[C@H]2[C@@H](OC)[C@@H]12
Barrier: 35.0 kcal/mol
Reaction energy: -0.4 kcal/mol

Reactant: C=C=CC(C=C)OC
Product: C=C1C=C(OC)CC1
Barrier: 66.8 kcal/mol
Reaction energy: -41.5 kcal/mol